Calculated relative energies of isomers, kcal/mol (gas phase, no zero-point energy; best shapes found; ±0.2 kcal/mol)

CC(C)/C=C\O < C[C@H]1C[C@@]1(C)O < CC1(C)CC1O < CC(C)C[C]O
0.0, 7.3, 8.8, 43.4